Ring opening, calculated (gas phase, electronic energies; closed-shell steps only; machine-learned potential)

(barrier, reaction energy; kcal/mol)
CC1(C)OC1=C=S | CC(C)=C([O-])C#[S+] | 26 ± 2 | -3 ± 2
CSN1CC1S | [CH2-]/[N+](=C/S)SC | 37 ± 1 | +23 ± 1
O=C=C(F)P1C=NC1 | C=N/C=P/C(F)=C=O | 19 ± 1 | +4 ± 1
C=C1CCC2(C1)OO2 | C=C1CC/C(=[O+]\[O-])C1 | 43 ± 1 | +22 ± 1
CC1CSN1N | CC(C[S-])N=[NH2+] | 29 ± 2 | +10 ± 1
ClCCC1NCS1 | [S-]C/[NH+]=C\CCCl | 30 ± 1 | +19 ± 1